Computed reactant, transition state and product (gas phase, no zero-point energy; ±0.7 kcal/mol)

COC1=NP1CPC → C=PC.COC1N=P1

Start (Å)
C 1.44 2.13 -1.44
O 0.53 2.27 -0.33
C 0.64 1.30 0.55
N 1.35 0.26 0.67
P 0.12 0.53 2.04
C -1.40 -0.41 1.54
P -1.65 -1.13 -0.15
C -0.30 -2.38 -0.18
H 1.24 2.97 -2.09
H 1.26 1.18 -1.94
H 2.47 2.16 -1.07
H -2.23 0.27 1.74
H -1.51 -1.23 2.25
H -0.99 -0.12 -0.89
H -0.24 -2.79 -1.18
H 0.66 -1.98 0.11
H -0.58 -3.19 0.49

Saddle point (Å), 36.3 kcal/mol above the start
C 1.65 2.06 -1.46
O 0.59 2.20 -0.51
C 0.23 0.97 0.02
N 1.13 0.20 0.81
P -0.14 0.75 1.74
C -1.64 -0.74 1.71
P -1.91 -1.12 0.05
C -0.46 -2.17 -0.22
H 1.88 3.05 -1.81
H 1.33 1.44 -2.30
H 2.52 1.60 -0.99
H -2.45 -0.24 2.23
H -1.12 -1.47 2.33
H -0.37 0.36 -0.71
H -0.41 -2.53 -1.25
H 0.43 -1.54 0.01
H -0.44 -3.00 0.47

Product (Å), 34.4 kcal/mol from the start
C 1.84 2.19 -1.47
O 0.82 2.38 -0.49
C 0.34 1.18 -0.02
N 1.23 0.37 0.82
P 0.06 0.99 1.74
C -2.05 -1.13 1.75
P -2.05 -1.28 0.09
C -0.54 -2.29 -0.21
H 2.13 3.17 -1.82
H 1.46 1.60 -2.31
H 2.70 1.68 -1.03
H -2.83 -0.56 2.23
H -1.34 -1.62 2.40
H -0.25 0.62 -0.75
H -0.55 -2.69 -1.22
H 0.34 -1.65 -0.09
H -0.47 -3.11 0.50

Bond lengths, start to saddle to product (Å; atoms in order): P5-C6 1.86, 2.12, 2.99; P7-H14 1.42, 2.27, 2.75; C3-H14 2.59, 1.12, 1.09


BP[C@H](C)/C(=C\C)[C@@](N)(O)F → BPC(C)/C(=C\C)C(N)=O.F (loss of hydrogen fluoride)

Start (Å)
B 2.93 1.49 -1.36
P 1.14 1.11 -1.39
C 0.72 0.02 0.04
C 1.36 -1.37 -0.07
C -0.76 -0.05 0.39
C -1.22 0.11 1.63
C -0.42 0.39 2.87
C -1.74 -0.33 -0.74
N -1.94 0.82 -1.54
O -1.33 -1.33 -1.60
F -2.95 -0.77 -0.17
H 3.47 1.80 -2.37
H 3.47 1.64 -0.31
H 0.83 0.39 -2.55
H 1.21 0.55 0.86
H 2.44 -1.28 -0.08
H 1.06 -1.87 -0.98
H 1.07 -1.99 0.79
H -2.29 0.03 1.78
H -0.58 1.42 3.20
H 0.65 0.24 2.73
H -0.75 -0.26 3.68
H -2.25 1.60 -0.98
H -2.60 0.61 -2.28
H -1.35 -2.16 -1.10

Saddle point (Å), 23.1 kcal/mol above the start
B 3.22 1.22 -1.24
P 1.44 0.85 -1.47
C 0.81 -0.11 -0.01
C 1.16 -1.60 -0.07
C -0.66 0.15 0.26
C -1.14 0.61 1.43
C -0.38 1.00 2.65
C -1.61 -0.16 -0.83
N -2.68 0.58 -0.98
O -1.24 -0.87 -1.89
F -2.08 -1.98 -0.12
H 3.89 1.43 -2.20
H 3.62 1.44 -0.15
H 1.28 0.01 -2.57
H 1.36 0.34 0.81
H 2.24 -1.72 0.00
H 0.82 -2.05 -1.00
H 0.67 -2.13 0.75
H -2.22 0.67 1.53
H -0.56 2.05 2.89
H 0.69 0.86 2.56
H -0.73 0.41 3.50
H -2.96 1.24 -0.28
H -3.33 0.32 -1.71
H -1.44 -1.77 -1.42

Product (Å), -16.7 kcal/mol from the start
B 3.15 0.96 -1.36
P 1.38 0.50 -1.52
C 0.70 -0.01 0.12
C 0.98 -1.48 0.46
C -0.76 0.35 0.30
C -1.29 0.68 1.49
C -0.58 0.74 2.80
C -1.66 0.25 -0.88
N -2.65 1.17 -0.98
O -1.54 -0.63 -1.72
F -0.35 -2.84 -2.36
H 3.85 0.90 -2.31
H 3.51 1.49 -0.36
H 1.26 -0.61 -2.36
H 1.27 0.62 0.81
H 2.05 -1.67 0.44
H 0.50 -2.15 -0.25
H 0.60 -1.70 1.46
H -2.36 0.86 1.53
H -0.79 1.69 3.30
H 0.49 0.63 2.71
H -0.95 -0.04 3.46
H -2.61 2.01 -0.43
H -3.23 1.13 -1.80
H -0.80 -2.05 -2.12

Bond lengths, start to saddle to product (Å; atoms in order): C8-F11 1.41, 2.01, 3.66; O10-H25 0.96, 1.03, 1.65; F11-H25 2.31, 1.46, 0.94